Computed reactions, easiest found (gas phase, no zero-point energy; relative to separate molecules; products apart, ions in contact; closed-shell steps only)

From ClC=C(Cl)Cl.OC(S)C#CP
- O[C@H](S)C(=C=P)[C@@H](Cl)C(Cl)Cl: energy change -30.9 ± 0.8 kcal/mol   barrier 30.5 ± 0.8 kcal/mol  (addition)
- O[C@H](S)C(=C=P)[C@H](Cl)C(Cl)Cl: energy change -31.6 ± 0.8 kcal/mol   barrier 30.5 ± 0.8 kcal/mol  (addition)
- OC(S)C(=C=P)C(Cl)(Cl)CCl: energy change -30.0 ± 0.8 kcal/mol   barrier 31.4 ± 0.8 kcal/mol  (addition)
- OC(S)=C=C(P)C(Cl)(Cl)CCl: energy change -27.1 ± 0.8 kcal/mol   barrier 41.3 ± 0.8 kcal/mol  (addition)
From C#CC(F)(C#CSO)C=C
- C#CC(F)(C=C)C(O)=C=S: energy change -20.2 ± 0.7 kcal/mol   barrier 54.5 ± 0.8 kcal/mol  ([1,3] shift of a group)
- C#CC(F)(C=C)C=C=S=O: energy change -3.9 ± 0.7 kcal/mol   barrier 57.0 ± 0.7 kcal/mol  ([1,4] hydrogen shift)
- C#C.C#CC(F)=C=CSO: energy change +34.2 ± 0.7 kcal/mol   barrier 67.4 ± 0.7 kcal/mol  (loss of acetylene)
- C#CC1(F)C=CC2[C-]1[S+]2O: energy change +8.4 ± 0.7 kcal/mol   barrier 74.9 ± 0.7 kcal/mol
From CO[Si]1(O)CC1.S=C1CNCS1
- CC[Si@](O)(OC)[C@H]1NCSC1=S: energy change -48.5 ± 0.8 kcal/mol   barrier 44.5 ± 0.8 kcal/mol
- CO[Si]1(OSC2CNCS2)CC1: energy change +3.9 ± 0.8 kcal/mol   barrier 66.9 ± 0.8 kcal/mol  (addition)
From CC1=NC=COC1C
- C/C=C(C)\N=C/C=O: energy change +10.8 ± 0.6 kcal/mol   barrier 35.5 ± 0.6 kcal/mol  (ring opening)
- CC1=C(C)OCC=N1: energy change +1.6 ± 0.6 kcal/mol   barrier 49.0 ± 0.6 kcal/mol  ([1,5] hydrogen shift)
- CC1=NCC=[O+][C-]1C: energy change +34.6 ± 0.6 kcal/mol   barrier 50.3 ± 0.6 kcal/mol  (hydrogen shift)
- C=C1N=CCOC1C: energy change +6.8 ± 0.6 kcal/mol   barrier 66.5 ± 0.6 kcal/mol  ([1,5] hydrogen shift)
- CC1=COC(C)C=N1: energy change +2.6 ± 0.6 kcal/mol   barrier 68.8 ± 0.6 kcal/mol  ([1,5] shift of a group)
From CC1(N)CONC1=O
- CC(=N)CO.N=C=O: energy change -23.6 ± 0.6 kcal/mol   barrier 49.2 ± 0.6 kcal/mol  (loss of isocyanic acid)
- CC1(N)CON=C1O: energy change +3.5 ± 0.6 kcal/mol   barrier 52.7 ± 0.6 kcal/mol  ([1,3] hydrogen shift)
- C[C@]12CO[NH2+][C@@]1([O-])N2: energy change +50.5 ± 0.6 kcal/mol   barrier 63.9 ± 0.6 kcal/mol
- Cc1co[nH]c1=O.N: energy change +3.6 ± 0.6 kcal/mol   barrier 70.3 ± 0.6 kcal/mol  (loss of ammonia)
From CP1CC=CC1.N=C=C=O
- CP1C[C@H]2C(=N)C(=O)[C@H]2C1: energy change -51.5 ± 0.7 kcal/mol   barrier 6.7 ± 0.7 kcal/mol  ([2+2] cycloaddition)
- CP1C=CC(C(=O)C=N)C1: energy change -52.4 ± 0.7 kcal/mol   barrier 28.7 ± 2.1 kcal/mol  (addition)
From NC1(S)C=CC1.NCC1=C(O)N1
- NC[C@]1([C@H]2CC[C@@]2(N)S)N=C1O: energy change -70.9 ± 0.8 kcal/mol   barrier 10.6 ± 0.8 kcal/mol  (addition)
- NCC1=N[C@]1(O)[C@@H]1CC[C@]1(N)S: energy change -69.3 ± 0.8 kcal/mol   barrier 15.4 ± 0.9 kcal/mol  (addition)
- N/C=C1\N[C@]1(O)[C@@H]1C[C@@](N)(S)C1: energy change -68.1 ± 0.8 kcal/mol   barrier 25.3 ± 0.8 kcal/mol  (addition)
From CCC(N)/N=C/SSC
- C=S.CCC(N)NC=S: energy change +20.3 ± 0.6 kcal/mol   barrier 41.8 ± 0.6 kcal/mol
- CCC=N.CSSC=N: energy change +15.9 ± 0.6 kcal/mol   barrier 59.1 ± 0.6 kcal/mol
- C=C.CSSC/N=C/N: energy change +19.8 ± 0.6 kcal/mol   barrier 60.1 ± 0.6 kcal/mol  (loss of ethylene)
- CC/C(N)=N/C=S.CS: energy change +6.3 ± 0.6 kcal/mol   barrier 67.6 ± 0.6 kcal/mol  (loss of methanethiol)
- C=S.CCC(N)/N=C/S: energy change +32.1 ± 0.6 kcal/mol   barrier 75.0 ± 0.6 kcal/mol
From CN1CC(O)SC1=O
- CNCC=O.O=C=S: energy change +17.9 ± 0.6 kcal/mol   barrier 38.5 ± 0.6 kcal/mol
- CN(CC=S)C(=O)O: energy change +8.9 ± 0.6 kcal/mol   barrier 53.9 ± 0.6 kcal/mol
- CN(CC=O)C(=O)S: energy change +13.4 ± 0.6 kcal/mol   barrier 54.3 ± 0.6 kcal/mol
- CN(CC=O)C(O)=S: energy change +14.3 ± 0.6 kcal/mol   barrier 60.2 ± 0.6 kcal/mol
- Cn1ccsc1=O.O: energy change +5.4 ± 0.6 kcal/mol   barrier 68.2 ± 0.6 kcal/mol  (loss of water)
- CN(C=O)CC(O)=S: energy change +9.0 ± 0.6 kcal/mol   barrier 73.1 ± 0.6 kcal/mol
- CN(C)C(=O)SC=O: energy change +10.1 ± 0.6 kcal/mol   barrier 95.2 ± 0.6 kcal/mol
From C=CC(C)(CC)C[SiH3]
- C/C=C(\C)C[SiH3].C=C: energy change +22.5 ± 0.6 kcal/mol   barrier 57.7 ± 0.6 kcal/mol  (loss of ethylene)
- CCC1(C)CC[SiH2]C1: energy change -24.5 ± 0.6 kcal/mol   barrier 58.6 ± 0.6 kcal/mol
- C/C=C(/C)CC.C=[SiH2]: energy change +39.1 ± 0.6 kcal/mol   barrier 61.8 ± 0.6 kcal/mol
- C/C=C(\C)CC.C=[SiH2]: energy change +39.1 ± 0.6 kcal/mol   barrier 62.3 ± 0.6 kcal/mol
- CC/C(C)=C\C[SiH2]C: energy change -13.9 ± 0.6 kcal/mol   barrier 72.3 ± 0.6 kcal/mol
- C=C/C(C)=C/[SiH3].CC: energy change +16.6 ± 0.6 kcal/mol   barrier 104.2 ± 0.6 kcal/mol  (loss of ethane)
From C=C/N=N/S.NC1=CPCC1
- N[C@]12CCP[C@H]1CC=NN2S: energy change -32.8 ± 0.8 kcal/mol   barrier 12.8 ± 0.8 kcal/mol  ([4+2] cycloaddition)
- C=C/N=N/[S-].[NH2+]=C1CCPC1: energy change +13.0 ± 0.8 kcal/mol   barrier 13.7 ± 0.8 kcal/mol  (hydrogen transfer between molecules)
- N[C@]12CC=NN(S)[C@H]1PCC2: energy change -29.1 ± 0.8 kcal/mol   barrier 25.6 ± 0.8 kcal/mol  ([4+2] cycloaddition)
- C[C@H](/N=N/S)[C@H]1PCCC1=N: energy change -23.8 ± 0.8 kcal/mol   barrier 32.1 ± 0.8 kcal/mol  (addition)
From CBC(Cl)CC.CC1=C2[CH-][N+]12C
- CC[C@H](Cl)B(C)[C@H]1[CH-][N+](C)=C1C: energy change -90.3 ± 0.8 kcal/mol   barrier 0.2 ± 0.9 kcal/mol